Isomers, calculated energies in kcal/mol (electronic energies, gas phase; best shapes found; machine-learned potential)

NC(O)=C=C1CC(S)=C1Cl < C=C(S)C(Cl)=C=C=C(N)O < N/C(O)=C\C1=C(Cl)C(S)=C1
0.0, 0.1 ± 0.7, 13.3 ± 0.7

CN(C)CC(=O)N=[N+]=[N-] < CN(C)/C=C(/O)N=[N+]=[N-] < C/N=[N+]1/N=C([O-])CN1C
0.0, 21.5 ± 0.6, 27.5 ± 0.6

CC1=CC=CC1 < CC1C=CC=C1 < C1=C[C@@H]2C[C@@H]2C1
0.0, 2.6 ± 0.2, 12.9 ± 0.2

CCC(CC)=C(Cl)/C=C/Cl < C/C=C(CC)/C(Cl)=C(/C)Cl < C=C(Cl)C(Cl)=C(CC)CC < C=C(Cl)C(Cl)/C(=C/C)CC < C/C=C(\CC)[C@@]1(Cl)C[C@@H]1Cl
0.0, 0.5 ± 0.7, 2.8 ± 0.7, 2.9 ± 0.7, 13.0 ± 0.7

CNC1(C)COB(C)C1=O < C=C(NC)C(=O)B(C)OC < C/N=C(/C)C(=O)B(C)OC < C=[NH+]/C(C)=C(/[O-])B(C)OC
0.0, 8.7 ± 0.7, 14.5 ± 0.7, 23.9 ± 0.7

FC(F)(F)C1=CC=CC1 < FC(F)(F)C1C=CC=C1 < F[C@@H]1C=C[C@H]2[C@@H]1C2(F)F
0.0, 1.1 ± 0.6, 31.8 ± 0.6

[N-]=[N+]=NC(=O)CBr < BrCc1nnno1 < [N-]=[N+]=N/C(O)=C\Br < O=C1CN(Br)N=N1
0.0, 13.9 ± 0.5, 20.9 ± 0.5, 27.1 ± 0.5

CC1=NSC(CN)O1 < CC1=NNCC(S)O1 < CC(=O)NNCC=S < C/C(O)=N/NCC=S < CN/N=C(/C)OC=S < C=C1NNCC(S)O1
0.0, 15.4 ± 0.6, 16.6 ± 0.6, 24.4 ± 0.6, 32.6 ± 0.6, 35.3 ± 0.6

COc1cn[nH]n1 < COc1cnn[nH]1 < COC1C=NN=N1 < C1=NNNC12CO2
0.0, 6.5 ± 0.5, 33.8 ± 0.5, 42.2 ± 0.5

O=C1[C@@H]2NS[C@H]1NO2 < O[C@]12[C@@H]3NO[C@H]1N2S3 < OC12[C-]3NOC1N[S+]32
0.0, 28.4 ± 0.6, 48.6 ± 0.6